Calculated reaction energies (gas phase, electronic energies; products apart; machine-learned potential, ±0.03 eV)

reaction, reaction energy (eV)
C[SiH2]NC1OCCCO1 -> C[SiH2]OCCCOC=N | -0.19
C[SiH2]NC1OCCCO1 -> C[SiH2]/N=C/OCCCO | 0.25
C[SiH2]NC1OCCCO1 -> [CH2-][SiH2][NH2+]C1OCCCO1 | 2.56
C[SiH2]NC1OCCCO1 -> C=CCOC(O)N[SiH2]C | 0.55
C[SiH2]NC1OCCCO1 -> C.C1C[C@H]2O[C@H](N[SiH2]2)O1 | 0.80
C[SiH2]NC1OCCCO1 -> CCCOC(=O)N[SiH2]C | -1.25
C[SiH2]NC1OCCCO1 -> C[SiH2]N[C@H]1OC[C@H](C)O1 | -0.06